Lowest calculated barriers found (gas phase, no zero-point energy; relative to separate molecules; products apart, ions in contact)

C=C1C(=O)C2NCCN12
- C=C1[N-]CC[NH+]=CC1=O: barrier 158 ± 9 kJ/mol, energy change 120 ± 9 kJ/mol
- CC1=C([O-])C2[NH+]=CCN12: barrier 246 ± 3 kJ/mol, energy change 172 ± 9 kJ/mol
- C1=NCCN1.C=C=C=O: barrier 274 ± 3 kJ/mol, energy change 115 ± 3 kJ/mol
- CC(=C=O)N1C=NCC1: barrier 288 ± 3 kJ/mol, energy change -22 ± 3 kJ/mol

---

C=NON(F)/C(C)=N\C
- C=N[N+](=O)/C(C)=N\C.[F-]: barrier 88 ± 9 kJ/mol, energy change -36 ± 3 kJ/mol
- C=[N+]([O-])N(F)/C(C)=N\C: barrier 108 ± 9 kJ/mol, energy change -10 ± 3 kJ/mol
- C/C(=N\F)N(C)CN=O: barrier 124 ± 3 kJ/mol, energy change -114 ± 3 kJ/mol
- C=NO/N=C(\C)N=C.F: barrier 150 ± 3 kJ/mol, energy change -147 ± 3 kJ/mol

---

NC/C=C\NO.OCB1CC1
- CCB(CO)C(N)/C=C\NO: barrier 69 ± 3 kJ/mol, energy change -184 ± 3 kJ/mol
- NCC/C=N/[OH+][B-]1(CO)CC1: barrier 222 ± 3 kJ/mol, energy change -138 ± 3 kJ/mol